Loss of methanol: 6 computed examples (gas phase, electronic energies; products apart; closed-shell steps only; from a machine-learned potential, ±0.6 kcal/mol)

(barrier, reaction energy; kcal/mol)
CO[C@@H]1N[C@@H](C)N[SiH2]1 | CC1N=C[SiH2]N1.CO | 50.5 | 9.2
CCOP(N)OC | CCOP=N.CO | 53.4 | 34.8
C=C(C)C(=C=S)C(N)OC | C=C(C)C(=C=S)C=N.CO | 57.3 | 15.9
CO[C@@H]1C[C@@](O)([SiH3])N1 | CO.OC1([SiH3])CC=N1 | 63.2 | 21.3
COC(C)(C)C(C)CF | CC(C)=C(C)CF.CO | 65.4 | 16.5
COC1(C)CCNC1 | CC1=CCNC1.CO | 107.3 | 16.3